Easiest calculated reactions found for C=CC/C=C/CCl, by partner (electronic energies, gas phase; relative to separate molecules; machine-learned potential, ±3 kJ/mol)

| partner | products | barrier (kJ/mol) | reaction energy (kJ/mol) |
|---|---|---|---|
| nitrone | C=CC[C@H]1CN(C)O[C@@H]1CCl | 69 | -137 |
| hydrogen cyanide | N=CC/C=C/C=C/CCl | 138 | -58 |
| methyl vinyl ether | COC(C)C/C=C/C=C/CCl | 145 | -117 |
| hydrogen chloride | C=CCC(Cl)CCCl | 151 | -87 |
| furan | C=C/C=C\[C@H](CCl)[C@@H]1C=COC1 | 171 | -41 |